Isomers by computed energy, kJ/mol (gas phase, electronic energies; best shapes found; from a machine-learned potential, ±2 kJ/mol)

isomer,energy
C/C=C(/Cl)C(=O)CS,0
C=C/C(Cl)=C(/O)CS,20
C=C/C(Cl)=C(\O)CS,25
O[C@]12CC[C@@]1(Cl)SC2,36
OC1(CS)CC=C1Cl,63
SC[C@]12CC[C@@]1(Cl)O2,113

isomer,energy
CC(C)C(=O)NO,0
CC(C)/C(O)=N/O,7
CC(C)C1(O)NO1,85
CC(C)=C(O)NO,96
CC(C)=C([O-])[NH2+]O,156

isomer,energy
CC/C(Cl)=C\S,0
CC(C=S)CCl,2
CCC(Cl)C=S,2

isomer,energy
C1=N[C@H]2COC[C@H]2C1,0
OCC1C=CN=CC1,36
C1=NC[C@H]2OC[C@H]2C1,84
C=CNCC1C=CO1,190
C1=NCC2[OH+]C[C-]2C1,470